Computed barriers for different R in [R]CC(=O)Cl with hydroxyborane (addition) (electronic energies, gas phase; relative to separate molecules; lowest routes found; ±0.6 kcal/mol)

R = fluoro: BO.O=C(Cl)CF → BOC(O)(Cl)CF

| R | barrier (kcal/mol) | reaction energy (kcal/mol) |
|---|---|---|
| formyl | 42.4 | -2.8 |
| bromo | 42.6 | -2.9 |
| fluoro | 42.7 | -3.3 |
| 2-furyl | 42.8 | -3.4 |
| cyclobutyl | 43.3 | -1.3 |
| H | 43.5 | -1.6 |
| ethyl | 43.6 | -1.2 |
| cyanomethyl | 44.5 | -2.4 |
| acetamido | 45.0 | -6.1 |
| aminomethyl | 47.2 | 0.4 |